Calculated start, saddle point and product (electronic energies, gas phase; machine-learned potential, ±0.8 kcal/mol)

CCC(N)(CC)N=N → CCC(CC)=[N+]=[N-].N (loss of ammonia)

21
reactant, positions in Å
C 1.91 -1.25 -0.84
C 1.51 -0.29 0.27
C 0.11 0.34 0.16
N -0.08 1.30 1.21
C -0.99 -0.72 0.12
C -2.40 -0.13 0.01
N 0.07 0.99 -1.21
N -0.09 2.22 -1.27
H 1.84 -0.78 -1.81
H 1.28 -2.14 -0.85
H 2.93 -1.58 -0.69
H 1.55 -0.80 1.24
H 2.22 0.53 0.31
H 0.72 1.36 1.83
H -0.91 1.15 1.75
H -0.81 -1.36 -0.74
H -0.91 -1.33 1.02
H -2.66 0.50 0.85
H -3.14 -0.93 -0.04
H -2.49 0.47 -0.90
H -0.17 2.58 -0.29

21
transition state, 51.8 kcal/mol above the reactant
C 1.97 -1.32 -0.89
C 1.52 -0.30 0.16
C 0.12 0.23 -0.07
N -0.12 1.44 1.38
C -1.02 -0.75 0.03
C -2.39 -0.13 -0.18
N 0.03 1.11 -1.14
N -0.14 2.32 -1.10
H 1.92 -0.89 -1.88
H 1.34 -2.21 -0.87
H 2.99 -1.63 -0.69
H 1.54 -0.75 1.15
H 2.20 0.55 0.16
H 0.69 1.57 1.97
H -0.95 1.36 1.93
H -0.85 -1.53 -0.72
H -0.94 -1.23 1.00
H -2.61 0.64 0.56
H -3.16 -0.89 -0.11
H -2.46 0.34 -1.16
H -0.20 2.21 0.62

21
product, +9.0 kcal/mol relative to the reactant
C 2.14 -1.52 -1.25
C 1.75 -0.42 -0.27
C 0.32 0.02 -0.43
N -0.94 1.88 2.33
C -0.84 -0.90 -0.17
C -2.20 -0.25 -0.40
N 0.09 1.27 -0.65
N -0.13 2.38 -0.85
H 2.02 -1.18 -2.28
H 1.53 -2.41 -1.12
H 3.18 -1.81 -1.11
H 1.89 -0.78 0.75
H 2.40 0.44 -0.40
H -0.13 1.88 2.93
H -1.68 2.34 2.85
H -0.74 -1.78 -0.81
H -0.78 -1.25 0.86
H -2.35 0.58 0.28
H -3.00 -0.98 -0.23
H -2.29 0.12 -1.42
H -0.73 2.48 1.54

Changing bonds at start, saddle and product (Å; atoms numbered as listed): C3–N4 1.44, 1.91, 3.56; N8–H21 1.05, 1.73, 2.47; N4–H21 1.98, 1.08, 1.01


C[C@@H]1[C@@H]2NC[C@H]1N(C(N)=O)S2 → C[C@H]1[C@H](/N=C(/N)O)C=[NH+][C@@H]1[S-]

22
reactant, positions in Å
C -2.60 0.64 0.47
C -1.35 0.43 -0.37
C -0.03 0.69 0.37
C 0.01 -0.47 1.37
N -0.71 -1.55 0.65
C -1.01 -1.03 -0.66
H -2.70 1.69 0.73
H -3.48 0.35 -0.10
H -2.58 0.05 1.38
H -1.39 1.02 -1.29
H 0.11 1.67 0.80
H 1.04 -0.74 1.61
H -0.51 -0.23 2.30
H -0.17 -2.40 0.59
H -1.75 -1.62 -1.21
N 3.23 0.12 -1.18
C 2.31 0.66 -0.33
O 2.62 1.28 0.68
N 0.99 0.46 -0.67
S 0.49 -0.86 -1.72
H 2.97 -0.11 -2.12
H 4.16 0.49 -1.06

22
transition state, 73.7 kcal/mol above the reactant
C -2.66 0.49 0.25
C -1.34 0.27 -0.47
C -0.12 0.77 0.29
C 0.13 -0.36 1.31
N -0.59 -1.47 0.84
C -0.93 -1.20 -0.55
H -2.87 1.56 0.33
H -3.48 0.02 -0.29
H -2.64 0.07 1.26
H -1.36 0.71 -1.47
H -0.28 1.73 0.79
H 1.40 -0.38 1.24
H 0.02 -0.16 2.38
H -0.26 -2.40 1.07
H -1.72 -1.88 -0.89
N 3.17 0.61 -1.22
C 2.18 0.63 -0.29
O 2.49 0.29 0.92
N 0.95 0.91 -0.70
S 0.49 -1.37 -1.64
H 2.99 1.09 -2.08
H 4.11 0.60 -0.87

22
product, +33.0 kcal/mol relative to the reactant
C -1.89 0.65 -0.75
C -0.83 -0.43 -0.75
C 0.26 -0.25 0.33
C 0.76 -1.66 0.47
N -0.16 -2.49 0.13
C -1.37 -1.85 -0.52
H -1.43 1.63 -0.87
H -2.59 0.49 -1.56
H -2.44 0.66 0.19
H -0.31 -0.45 -1.71
H -0.24 -0.02 1.29
H 0.40 1.42 2.13
H 1.75 -1.97 0.77
H -0.07 -3.49 0.05
H -2.14 -1.85 0.26
N 2.33 2.71 0.15
C 1.49 1.74 0.61
O 0.94 2.13 1.78
N 1.30 0.67 -0.05
S -1.76 -2.84 -1.93
H 2.91 2.44 -0.63
H 2.74 3.31 0.84

Bond lengths, start to saddle to product (Å; atoms in order): C4–H12 1.09, 1.27, 3.52; N19–S20 1.76, 2.50, 5.01; H12–O18 2.72, 1.32, 0.96


C=C[C@@H](N)O[C@H](CF)C(=C)Br → C=C(Br)C(O)CF.C=CC=N

22
reactant, positions in Å
C 1.52 -0.70 2.36
C 0.32 -1.04 1.88
C 0.04 -1.28 0.43
N -0.59 -2.55 0.25
O -0.83 -0.23 -0.06
C -0.18 1.00 -0.27
C -1.23 2.09 -0.23
F -2.11 1.95 -1.29
C 0.59 1.00 -1.57
C 0.42 0.15 -2.57
Br 1.86 2.41 -1.69
H 1.68 -0.53 3.41
H 2.37 -0.61 1.70
H -0.53 -1.13 2.55
H 0.97 -1.26 -0.14
H -1.45 -2.59 0.77
H -0.81 -2.69 -0.73
H 0.52 1.21 0.55
H -0.76 3.07 -0.31
H -1.79 2.02 0.69
H -0.32 -0.62 -2.46
H 0.99 0.22 -3.48

22
transition state, 45.3 kcal/mol above the reactant
C -1.38 -0.37 3.09
C -1.54 -1.18 2.03
C -0.40 -1.59 1.25
N -0.48 -2.44 0.27
O 0.62 -0.48 -0.52
C 1.32 0.61 -0.95
C 1.16 1.77 0.02
F -0.18 2.13 0.16
C 0.90 1.03 -2.35
C -0.17 0.59 -3.01
Br 2.07 2.29 -3.18
H -2.22 -0.04 3.68
H -0.39 -0.02 3.37
H -2.52 -1.53 1.73
H 0.59 -1.26 1.52
H -1.39 -2.70 -0.07
H 0.26 -2.27 -0.42
H 2.41 0.44 -1.00
H 1.70 2.66 -0.32
H 1.51 1.47 1.00
H -0.80 -0.12 -2.51
H -0.40 0.93 -4.00

22
product, +2.9 kcal/mol relative to the reactant
C -3.14 0.94 2.38
C -2.76 -0.19 1.77
C -1.48 -0.28 1.08
N -1.01 -1.32 0.50
O 1.57 -1.61 -0.69
C 2.22 -0.42 -1.04
C 2.55 0.42 0.18
F 1.39 0.93 0.74
C 1.47 0.37 -2.09
C 0.26 0.09 -2.55
Br 2.44 1.85 -2.78
H -4.08 1.02 2.90
H -2.49 1.81 2.36
H -3.39 -1.07 1.78
H -0.87 0.62 1.06
H -1.65 -2.11 0.57
H 0.71 -1.41 -0.26
H 3.18 -0.71 -1.47
H 3.20 1.26 -0.08
H 3.03 -0.21 0.93
H -0.27 -0.76 -2.16
H -0.21 0.70 -3.31

Bond lengths, start to saddle to product (Å; atoms in order): C3–O5 1.45, 2.32, 3.76; N4–H17 1.01, 1.03, 1.88; O5–H17 2.54, 1.82, 0.98